Computed reactions and their energies (electronic energies, gas phase; products in contact; machine-learned potential)

# COC(C)(C)[O-]

| product | reaction energy (kcal/mol) | kind |
|---|---|---|
| [CH2-]C(C)(O)OC | 32.3 ± 0.2 | [1,3] hydrogen shift |

* * *

# COC(C)([O-])CN(C)C

| product | reaction energy (kcal/mol) | kind |
|---|---|---|
| COC(C)(O)[CH-]N(C)C | 34.4 ± 0.7 | [1,3] hydrogen shift |
| [CH2-]C(O)(CN(C)C)OC | 36.1 ± 0.6 | [1,3] hydrogen shift |
| C=NC.[CH2-]C(C)(O)OC | 44.8 ± 0.7 |  |

* * *

# COC(=O)CC(C)([O-])OC

| product | reaction energy (kcal/mol) | kind |
|---|---|---|
| C=C([O-])OC.COC(C)=O | 0.7 ± 0.4 | dissociation |
| CO/C([O-])=C/C(C)(O)OC | -3.1 ± 0.4 | [1,3] hydrogen shift |
| CO/C([O-])=C\C(C)(O)OC | 2.5 ± 0.4 | [1,3] hydrogen shift |
| C=C(C)OC.COC(=O)[O-] | -10.7 ± 0.4 |  |
| C.COC(=O)/C=C(/[O-])OC | -11.5 ± 0.4 | loss of methane |
| [CH2-]C(O)(CC(=O)OC)OC | 36.8 ± 0.4 | [1,3] hydrogen shift |
| COC(C)(CC(=O)[O-])OC | -11.6 ± 0.4 | [1,5] shift of a group |
| COC1(C)CO1.CO[C-]=O | 58.2 ± 0.4 |  |

* * *

# C=CCC([O-])(CN(C)C)OC

| product | reaction energy (kcal/mol) | kind |
|---|---|---|
| COC1(CN(C)C)C[CH-]CO1 | 32.8 ± 0.8 | ring closure (ring of 5) |
| [CH2-]/C=C/C(O)(CN(C)C)OC | 19.7 ± 0.8 | [1,3] hydrogen shift |